Calculated reactions, lowest barriers found (electronic energies, gas phase; reactants and products apart; closed-shell steps only; from a machine-learned potential, ±0.03 eV)

**CC#CC(N)(O)ON**
  CC#CC(N)=O.[NH3+][O-]   barrier 0.79 eV   energy change 1.00 eV
  CC#CC(N)=O.NO   barrier 1.59 eV   energy change -0.06 eV
  CC#CC(=O)ON.N   barrier 1.79 eV   energy change -0.05 eV  (loss of ammonia)
  CC=C=C(N)O.N=O   barrier 2.20 eV   energy change 1.49 eV
  C#CC.NOC(N)=O   barrier 2.20 eV   energy change -0.35 eV
**BrCCCCBr.CC/C=N/SC**
  Br.CS/N=C/C(C)CCCCBr   barrier 2.90 eV   energy change -0.13 eV
  CC/C(Br)=N/SC.CCCCBr   barrier 3.16 eV   energy change -0.25 eV
  CC/C=N/SCBr.CCCCBr   barrier 3.18 eV   energy change 0.12 eV
  CC[C@H](NSC)[C@@H](Br)CCCBr   barrier 3.65 eV   energy change -0.72 eV  (addition)